Hydrogen shift, calculated barrier and reaction energy (gas phase, no zero-point energy; closed-shell steps only; machine-learned potential)

barrier, reaction energy in eV
C=CC(CO)c1ccccc1>>C=C/C(CO)=C1/C=CC=CC1  4.13 ± 0.02  1.21 ± 0.02
Fc1ccc(Cc2ccccc2)cc1>>FC1=CC/C(=C\c2ccccc2)C=C1  4.13 ± 0.04  1.26 ± 0.04
Clc1ccc(Cc2ccccc2)cc1>>Clc1ccc(/C=C2/C=CC=CC2)cc1  4.35 ± 0.04  1.19 ± 0.04
N#C/C=C/Cc1ccccc1>>N#C/C=C/C=C1/C=CC=CC1  4.00 ± 0.03  1.06 ± 0.03
O=C(O)C(CCO)c1ccccc1>>O=C(O)/C(CCO)=C1/C=CC=CC1  3.95 ± 0.02  1.22 ± 0.02
c1ccc(Cc2ccco2)cc1>>C1=CC/C(=C\c2ccco2)C=C1  4.14 ± 0.02  1.09 ± 0.02